Calculated reaction path (gas phase, no zero-point energy; ±0.5 kcal/mol)

CC1=CC(CO)CO1 → C=O.CC1C=CCO1 (loss of formaldehyde)

Reactant (Å):
C 0.10 0.86 -2.48
C -0.19 0.34 -1.12
C -0.25 0.95 0.07
C -0.53 -0.06 1.14
C 0.65 -0.26 2.08
O 1.82 -0.67 1.39
C -0.83 -1.31 0.29
O -0.44 -1.00 -1.07
H 0.35 1.92 -2.43
H 0.92 0.31 -2.93
H -0.78 0.73 -3.12
H -0.09 2.00 0.23
H -1.40 0.21 1.75
H 0.84 0.67 2.63
H 0.43 -1.05 2.80
H 1.92 -0.09 0.63
H -1.89 -1.55 0.28
H -0.25 -2.18 0.61

Transition state (Å), 59 kcal/mol above it:
C 0.45 0.75 -2.26
C 0.13 0.23 -0.89
C -0.51 0.94 0.15
C -0.87 0.00 1.11
C 0.90 -0.19 1.90
O 1.76 -0.42 0.97
C -1.01 -1.32 0.36
O -0.43 -1.07 -0.93
H 0.88 1.75 -2.18
H 1.18 0.10 -2.74
H -0.44 0.79 -2.87
H -0.36 2.00 0.34
H -1.47 0.23 1.98
H 0.97 0.74 2.47
H 0.56 -1.05 2.48
H 1.17 0.08 -0.19
H -2.05 -1.61 0.22
H -0.47 -2.13 0.84

Product (Å), at 25 kcal/mol:
C 0.10 0.81 -2.29
C 0.27 0.17 -0.93
C -0.45 0.88 0.18
C -1.25 0.03 0.82
C 1.63 -0.24 2.37
O 2.46 -0.54 1.55
C -1.12 -1.33 0.20
O -0.31 -1.13 -0.95
H 0.60 1.78 -2.32
H 0.54 0.18 -3.06
H -0.96 0.95 -2.52
H -0.32 1.93 0.40
H -1.89 0.25 1.66
H 1.54 0.78 2.76
H 0.93 -0.98 2.78
H 1.34 0.08 -0.69
H -2.08 -1.75 -0.11
H -0.65 -2.05 0.88

Bond lengths, start to saddle to product (Å; atoms in order): C4-C5 1.53, 1.95, 3.28; O6-H16 0.96, 1.39, 2.59; C2-H16 2.77, 1.27, 1.10